Isomers, calculated energies in eV (gas phase, electronic energies; best shapes found; ±0.03 eV)

isomer,energy
C#CCC(Cl)CCC[O-],0.00
[CH-]=C1CC(Cl)CCCO1,0.18
C#CC[C-](Cl)CCCO,0.45
C#CCC(Cl)C[CH-]CO,1.00

isomer,energy
C[C@@H]1CP2CO[C@H](N2)O1,0.00
CC(O)CP1COC=N1,0.16
CC(C)OC1N=PCO1,0.92
CO[C@@H]1N=PC[C@@H](C)O1,0.94

isomer,energy
C/C(O)=C(\S)C(=O)O,0.00
CC(=O)C(=S)C(O)O,1.14
C=C(O)C(=S)C(O)O,1.61
CC(=O)[C@@]1(S)O[C@@H]1O,1.67

isomer,energy
CC1=C(C=O)C(N)=NC1,0.00
C=C1CN=C(N)/C1=C/O,0.62
C=C(/C=C\O)CN=C=N,1.47

isomer,energy
CCC#C/C(SC)=C(\F)C#N,0.00
CCC#CC(=S)C(F)=C=NC,1.13
CC=C=C=C(S)C(F)=C=NC,1.70

isomer,energy
[O-]CCCCCl,0.00
OCCC[CH-]Cl,0.57
OC[CH-]CCCl,0.88